[1,4] hydrogen shift, calculated (gas phase, electronic energies; closed-shell steps only; from a machine-learned potential, ±0.6 kcal/mol)

reaction energy, barrier in kcal/mol
CC(=O)NNC(N)=S | C/C(O)=[NH+]/N=C(/N)[S-] | 9 | 16
CS/C(=C/CO)SN | C/[S+]=C(\CCO)S[NH-] | 14 | 74
CS/C(=C/CO)SN | C/[S+]=C(/CCO)S[NH-] | 15 | 43
CC1=NN(S)SNC1 | CC1CNS[N+]([S-])=N1 | 6 | 65
C/C=N/C(=S)C(S)CSC | C/C=[NH+]/C(=S)C([S-])CSC | 20 | 26
C#CN(O)C(CC)SN(C)N | C=C=[N+]([O-])C(CC)SN(C)N | 4 | 59
C=NC(=C)/C=C/C | C#[N+][C-](C)/C=C/C | 25 | 57
CC(=O)/[NH+]=C/N(C)[O-] | CC(=O)/N=C/N(C)O | 4 | 12
N=NC(=[NH2+])[B-](=O)O | N=NC(=N)B(O)O | -24 | 9
CC(C)=C1C/C(=C\N)S1 | C[C-](C)C1=C/C(=C\[NH3+])S1 | 52 | 58